Easiest reactions found, calculated (electronic energies, gas phase; products apart; from a machine-learned potential, ±2 kJ/mol)

Reactions of C=C=NC(=N)C(=C)C

| product | barrier (kJ/mol) | reaction energy (kJ/mol) |
|---|---|---|
| C=C(C)C#N.CC#N | 110 | -87 |
| CC(=C=N)CCC#N | 136 | -66 |
| C=C(C)C#N.C=C=N | 239 | +30 |